Calculated reactions, lowest barriers found (gas phase, electronic energies; reactants and products apart; closed-shell steps only; machine-learned potential)

OCS.S=C1NCC1Cl

| product | barrier (kcal/mol) | reaction energy (kcal/mol) |
|---|---|---|
| NCC(Cl)C(=S)SCO | 36.7 ± 0.6 | -22.4 ± 0.6 |
| S=C(NCCCl)OCS | 65.2 ± 0.7 | -32.3 ± 0.6 |

N=CNC1(F)CC[SiH2]1

| product | barrier (kcal/mol) | reaction energy (kcal/mol) |
|---|---|---|
| N=CN[C]CC[SiH2]F | 22.3 ± 0.6 | 1.1 ± 0.6 |
| F.N=C/N=C1/CC[SiH2]1 | 46.1 ± 0.6 | 18.1 ± 0.6 |
| N/C=N/C1(F)CC[SiH2]1 | 48.2 ± 0.6 | 0.7 ± 0.6 |
| FC1=CC[SiH2]1.N=CN | 54.7 ± 0.6 | 23.0 ± 0.6 |
| CC[SiH2]/C(F)=N\C=N | 85.4 ± 0.6 | -1.9 ± 0.6 |
| CC[SiH2]/C(F)=N/C=N | 96.7 ± 0.6 | -0.9 ± 0.6 |

C=C1OCN(C)SC1O

| product | barrier (kcal/mol) | reaction energy (kcal/mol) |
|---|---|---|
| CN1CCC(=O)C(O)S1 | 34.6 ± 0.6 | -19.1 ± 0.6 |
| C=C(C=O)OCN(C)S | 48.8 ± 0.7 | 9.4 ± 0.6 |
| CN1COC(C)(C=O)S1 | 56.4 ± 0.6 | -11.4 ± 0.6 |
| C=C(OCNC)C(O)=S | 63.4 ± 0.6 | -9.7 ± 0.6 |
| C=C(O/C=N\C)C(O)S | 68.1 ± 2.1 | -1.3 ± 0.6 |
| C=COCN(C)SC=O | 88.2 ± 0.7 | 5.5 ± 0.6 |
| C[C@@]12CN(CO1)S[C@@H]2O | 88.2 ± 0.6 | -17.8 ± 0.6 |

O=C=C=C1[C@H]2[SiH2][C@@H]12

| product | barrier (kcal/mol) | reaction energy (kcal/mol) |
|---|---|---|
| O=C=C=C1C=C[SiH2]1 | 36.3 ± 0.5 | -24.9 ± 0.5 |
| [O+]#C/C=C1/[C@H]2[SiH-][C@@H]12 | 58.8 ± 0.5 | 4.7 ± 0.5 |
| O=C=C=C=C1C[SiH2]1 | 64.8 ± 0.5 | -5.7 ± 0.5 |

CC(O)P(C)C1CC1

| product | barrier (kcal/mol) | reaction energy (kcal/mol) |
|---|---|---|
| C=CCP(C)C(C)O | 68.6 ± 2.1 | -5.5 ± 0.6 |
| C/C=C/P(C)C(C)O | 69.0 ± 2.1 | -7.6 ± 0.6 |
| CC=O.CPC1CC1 | 78.4 ± 0.6 | 16.2 ± 0.6 |
| CC1OCCCP1C | 83.3 ± 0.6 | -18.0 ± 0.6 |
| C=P(=CCC)C(C)O | 83.7 ± 2.1 | 31.9 ± 0.6 |
| C.CP(C=O)C1CC1 | 89.3 ± 2.1 | 11.9 ± 0.6 |

CC1=C(F)C(CN)C(C)(C)C1

| product | barrier (kcal/mol) | reaction energy (kcal/mol) |
|---|---|---|
| C=N.CC1CC(C)(C)C=C1F | 56.1 ± 0.8 | 25.1 ± 0.8 |
| C=C1C(F)=C(C)CC1(C)C.N | 65.1 ± 0.8 | 9.1 ± 0.8 |
| C=N.CC1=C(F)CC(C)(C)C1 | 105.2 ± 0.8 | 22.6 ± 0.8 |
| C=C(C)C/C(C)=C(/F)CCN | 105.6 ± 0.8 | 17.4 ± 0.8 |

COC(O[SiH3])C(N)(N)CO

| product | barrier (kcal/mol) | reaction energy (kcal/mol) |
|---|---|---|
| CO[C@@H]1O[SiH2]N[C@]1(N)CO.[H][H] | 48.4 ± 0.7 | -0.3 ± 0.7 |
| COC(=O)C(N)(N)CO.[SiH4] | 54.5 ± 0.7 | 28.6 ± 0.7 |
| COC(O[SiH3])C(=N)CO.N | 59.1 ± 0.7 | 17.3 ± 0.7 |
| CO[C-](O[SiH3])C(N)([NH3+])CO | 68.5 ± 0.7 | 58.2 ± 0.7 |
| COC(O[SiH2]O)C(C)(N)N | 69.1 ± 0.7 | -45.9 ± 0.7 |
| CN[C@@](N)(CO)[C@H](O)O[SiH3] | 82.2 ± 0.7 | 0.0 ± 0.7 |
| C=O.COC(O[SiH3])C(N)N | 97.3 ± 0.7 | 23.6 ± 0.7 |

N#CC1=NC1(F)N=C=C=O

| product | barrier (kcal/mol) | reaction energy (kcal/mol) |
|---|---|---|
| N#CC(=O)C1(C#N)N=C1F | 9.4 ± 0.7 | -36.5 ± 0.7 |
| N#CC1(C2=NC2=O)N=C1F | 39.5 ± 0.7 | -5.4 ± 0.7 |